Reactions found by calculation (gas phase, electronic energies; products apart)

C=C1O[C@@H]2N[C@@:1]1(Cl)[S:2]2 → C=C1OC([S-:2])[NH+]=[C:1]1Cl (ring opening): broken C1–S2; Ea = 15 ± 1 kcal/mol   ΔE 3 ± 1 kcal/mol

C=C1O[C@@H:1]2N[C@@]1(Cl)[S:2]2 → C=C1O[CH:1]=[NH+]C1(Cl)[S-:2] (ring opening): broken C1–S2; Ea = 16 ± 1 kcal/mol   ΔE -2 ± 1 kcal/mol

CC(C)(S)[CH:1]([NH2:2])[NH:3]S → CC(C)(S)/[CH:1]=[N:3]/S.[NH3:2] (loss of ammonia): broken C1–N2, N3–H4; formed N2–H4; Ea = 50 ± 1 kcal/mol   ΔE 11 ± 1 kcal/mol

CC(C)(S)[CH:1]([NH2:2])[NH:3]S → CC(C)(S)[CH:1]=[NH:2].S[NH2:3] (fragmentation): broken C1–N3, N2–H4; formed N3–H4; Ea = 64 ± 1 kcal/mol   ΔE 18 ± 1 kcal/mol

C[C:2](C(N)NS)([CH3:1])[SH:3] → C[C:2](C(N)NS)=[CH2:1].[SH2:3] (loss of hydrogen sulfide): broken C1–H4, C2–S3; formed S3–H4; Ea = 75 ± 1 kcal/mol   ΔE 25 ± 1 kcal/mol

C[C:1](C(N)NS)([CH3:2])[SH:3] → C[C:1](C(N)NS)=[S:3].[CH4:2] (loss of methane): broken C1–C2, S3–H4; formed C2–H4; Ea = 90 ± 2 kcal/mol   ΔE 19 ± 1 kcal/mol

CC1(C)C=C[CH:1]([OH:2])[O:3]1 → CC(C)(/C=C\[CH:1]=[O:2])[OH:3] (rearrangement): broken C1–O3, O2–H4; formed O3–H4; Ea = 44 ± 1 kcal/mol   ΔE 7 ± 1 kcal/mol

C[C:1]1([CH3:2])C=CC(O)[O:3]1 → C[C:1](/C=C\C(O)[OH:3])=[CH2:2] (rearrangement): broken C1–O3, C2–H4; formed O3–H4; Ea = 67 ± 1 kcal/mol   ΔE 13 ± 1 kcal/mol

C[C:1]1(C)C=[CH:2][CH:3](O)[O:4]1 → C[C:1](C)=C[CH2:2][C:3](O)=[O:4] (rearrangement): broken C1–O4, C3–H5; formed C2–H5; Ea = 69 ± 1 kcal/mol   ΔE -16 ± 1 kcal/mol

CC1(C)OC([OH:3])[CH:2]=[CH:1]1 → CC1(C)O[C@H]2[C@@H:2]([CH2:1]1)[O:3]2 (rearrangement): broken O3–H4; formed C1–H4, C2–O3; Ea = 74 ± 1 kcal/mol   ΔE 13 ± 1 kcal/mol

C[C:2]1([CH3:1])C=C[CH:3](O)O1 → C[c:2]1cc[c:3](O)o1.[CH4:1] (loss of methane): broken C1–C2, C3–H4; formed C1–H4; Ea = 75 ± 1 kcal/mol   ΔE 6 ± 1 kcal/mol

CC1(C)C=[CH:1][CH:2]([OH:3])O1 → CC(C)(C=[CH2:1])O[CH:2]=[O:3] (rearrangement): broken C1–C2, O3–H4; formed C1–H4; Ea = 85 ± 1 kcal/mol   ΔE -1 ± 1 kcal/mol